Easiest reactions found, calculated (electronic energies, gas phase; products apart)

# C/C=C(\CBr)NCC
1. Br.C=CC(=C)NCC; barrier 1.88 ± 0.03 eV; energy change 0.80 ± 0.03 eV
2. C=C.CCC(=N)CBr; barrier 2.49 ± 0.02 eV; energy change 0.84 ± 0.02 eV
3. C/C=C(\[CH-]Br)[NH2+]CC; barrier 2.94 ± 0.02 eV; energy change 2.31 ± 0.02 eV
4. CBr.CC=C=NCC; barrier 4.41 ± 0.03 eV; energy change 1.28 ± 0.02 eV

# C[BH-](C)[NH+]1CC1C
1. CCCNB(C)C; barrier 2.31 ± 0.02 eV; energy change -2.09 ± 0.02 eV
2. CB(C)NC(C)C; barrier 2.38 ± 0.02 eV; energy change -2.19 ± 0.02 eV
3. C[BH-](C)[NH+]=C(C)C; barrier 2.67 ± 0.09 eV; energy change -0.83 ± 0.02 eV
4. CBN(C)CCC; barrier 2.86 ± 0.02 eV; energy change -1.39 ± 0.02 eV
5. CBNCC(C)C; barrier 3.00 ± 0.03 eV; energy change -1.75 ± 0.02 eV
6. CBNC(C)CC; barrier 3.03 ± 0.02 eV; energy change -1.81 ± 0.02 eV

# C=C(N=O)C1=CC1(C)OC
1. C=C(N=O)C1=C(C)C1.C=O; barrier 1.86 ± 0.03 eV; energy change 0.42 ± 0.03 eV
2. C=C(N=O)C1C=C1C.C=O; barrier 2.02 ± 0.03 eV; energy change 0.58 ± 0.03 eV
3. C=C(N=O)C(=C)C(=C)OC; barrier 3.52 ± 0.03 eV; energy change -1.29 ± 0.03 eV
4. CC/C(N=O)=C1C=C/1OC; barrier 3.68 ± 0.03 eV; energy change -0.13 ± 0.03 eV